[1,2] hydrogen shift, calculated barrier and reaction energy (electronic energies, gas phase; closed-shell steps only; from a machine-learned potential)

barrier, reaction energy in kcal/mol
[O-]C1=C=[NH+]NC1>>O=C1C=NNC1  40.3 ± 0.4  -42.6 ± 0.4
CCC1=C2[C]NOCCC21>>CCC1=C2C=NOCCC21  44.6 ± 0.7  -28.4 ± 0.7
C=C(C(C)N=O)C(C)(C)O>>C=C(/C(C)=[NH+]\[O-])C(C)(C)O  47.4 ± 0.7  -11.1 ± 0.7
CC1=C(N)C(=N)C=CC1>>CC1=CCC=C([NH-])C1=[NH2+]  51.5 ± 0.7  27.7 ± 2.1
CN(C)C/C=C\S(C)(=O)=O>>C[N+](C)=CCC=S(C)(=O)[O-]  52.2 ± 0.7  32.1 ± 0.7
CC1=C(N)C(=N)C=CC1>>CC1C=CC=C([NH-])C1=[NH2+]  54.2 ± 0.6  30.4 ± 2.1
C/C(=N\O)C1(C)CCC1>>C/C(=[NH+]\[O-])C1(C)CCC1  55.2 ± 0.6  10.8 ± 0.6
ClC1=NCCN=C1>>Cl[C-]1C=NCC=[NH+]1  65.7 ± 0.5  23.1 ± 0.5
CCN1C=NN(C)C(=O)C1>>CCN1[C]NN(C)C(=O)C1  67.7 ± 0.7  31.3 ± 0.7
C[C@H](O)[C@]1(N)CSC=NO1>>C[C@H](O)[C@]1(N)CS[C]NO1  72.0 ± 0.7  26.0 ± 0.7
CC1=NCC/C1=C\Br>>C[C-]1[NH+]=CC/C1=C\Br  72.3 ± 0.6  34.4 ± 0.6
C=CCOC>>C=CC[OH+][CH2-]  87.9 ± 0.2  83.3 ± 0.2